Calculated reactions, lowest barriers found (gas phase, no zero-point energy; products apart; machine-learned potential, ±0.018 eV)

Reactions of CSCC(O)O

| product | reaction energy (eV) | barrier (eV) | kind |
|---|---|---|---|
| CSCC=O.O | 0.53 | 2.16 | loss of water |
| CS/C=C\O.O | 0.72 | 2.87 | loss of water |
| CSC(O)CO | 0.37 | 3.51 |  |
| CSCC(=O)O.[H][H] | 0.50 | 3.60 | loss of hydrogen |
| CSC.O=CO | 0.16 | 3.63 | loss of formic acid |
| CS.OC1CO1 | 1.81 | 3.85 | loss of methanethiol |